Retro-[2+2] cycloaddition, calculated (gas phase, no zero-point energy; products apart; closed-shell steps only; machine-learned potential)

reaction energy, barrier in eV
O=C1CCC1c1cccs1 → C=C.O=C=Cc1cccs1: 1.20 ± 0.03, 1.92 ± 0.03
Cc1ccc(C2CCC2=O)cc1 → C=C.Cc1ccc(C=C=O)cc1: 1.12 ± 0.02, 1.95 ± 0.02
N#CC1CCC1=O → C=C.N#CC=C=O: 1.16 ± 0.02, 2.04 ± 0.02
C=N[C@]1(CC=O)C[C@H](C)O1 → C=NC(=C)CC=O.CC=O: 0.60 ± 0.03, 2.09 ± 0.03
CC#C[C@H]1C[C@H](F)O1 → C=CC#CC.O=CF: -0.12 ± 0.02, 2.17 ± 0.02
CC(=O)OC1CCC1=O → C=C.CC(=O)OC=C=O: 1.57 ± 0.02, 2.23 ± 0.02
O=C(O)CC1CCC1=O → C=C=O.C=CCC(=O)O: 1.15 ± 0.02, 2.27 ± 0.02
O=C1CCC1CF → C=C.O=C=CCF: 1.21 ± 0.02, 2.28 ± 0.02
N#CCC1CCC1=O → C=C=O.C=CCC#N: 1.10 ± 0.02, 2.29 ± 0.02
CC(C)C1CCC1=O → C=C=O.C=CC(C)C: 1.14 ± 0.01, 2.30 ± 0.01
NCC1CCC1=O → C=C.NCC=C=O: 1.29 ± 0.02, 2.31 ± 0.02
CSC1CCC1=O → C=C.CSC=C=O: 1.23 ± 0.02, 2.33 ± 0.02
O=C1CCC1CCl → C=C=O.C=CCCl: 1.12 ± 0.02, 2.34 ± 0.02
C#C/C=C1\CCC1=O → C#CC=C=C=O.C=C: 1.98 ± 0.02, 2.74 ± 0.01
O=C1CCC1C1CCC1 → C=C.C=CC1CCC1=O: 1.00 ± 0.02, 2.95 ± 0.09